Computed reactions, easiest found (electronic energies, gas phase; reactants and products apart; closed-shell steps only; machine-learned potential)

reactant: C/N=C1/CC(SCN)C1=S
product: C=NC1=C(S)C(SCN)C1
barrier: 30.2 ± 0.7 kcal/mol
reaction energy: 2.6 ± 0.7 kcal/mol

reactant: C/N=C1/CC(SCN)C1=S
product: C/N=C1/CC(S)C1=S.C=N
barrier: 51.2 ± 0.7 kcal/mol
reaction energy: 22.5 ± 0.7 kcal/mol

reactant: C/N=C1/CC(SCN)C1=S
product: C=[NH+]C1=C([S-])C(SCN)C1
barrier: 60.6 ± 0.7 kcal/mol
reaction energy: 9.1 ± 0.7 kcal/mol

reactant: C/N=C1/CC(SCN)C1=S
product: C/N=C(\C=S)CC=S.C=N
barrier: 60.7 ± 0.8 kcal/mol
reaction energy: 24.7 ± 0.7 kcal/mol

reactant: CC/C=C(/Cl)Br.CCSC1=NC1
product: CCSC1=CN1[C@@H](CC)[C@@H](Cl)Br
barrier: 41.4 ± 0.8 kcal/mol
reaction energy: 15.7 ± 0.8 kcal/mol

reactant: CCC(=O)C(F)=S
product: C/C=C(\[O-])C(F)=[SH+]
barrier: 59.1 ± 2.1 kcal/mol
reaction energy: 46.4 ± 2.1 kcal/mol

reactant: CCC(=O)C(F)=S
product: C=C.O=C=C(F)S
barrier: 64.0 ± 0.5 kcal/mol
reaction energy: 48.6 ± 0.5 kcal/mol

reactant: CCC(=O)C(F)=S
product: C/C=C(/O)C(F)=S
barrier: 70.6 ± 0.5 kcal/mol
reaction energy: 3.9 ± 0.5 kcal/mol

reactant: CCC(=O)C(F)=S
product: C[C@@H]1S[C@@H](F)C1=O
barrier: 74.5 ± 0.5 kcal/mol
reaction energy: 1.8 ± 0.5 kcal/mol